Calculated relative energies of isomers, kcal/mol (gas phase, electronic energies; best shapes found; ±0.5 kcal/mol)

BrC1CCCCC1 < BrCC1CCCC1 < BrCCCC1CC1
0, 8, 29

---

CC[C@@H]1S[C@@H](C)CC/C1=C\F < CC/C=C(\CF)CCC(C)=S < CC/C=C(\CCC=S)C(C)F < C=CCC/C(=C\F)C(S)CC
0, 18, 19, 24

---

CC[C@H]1CC[C@H](CC=O)CC1 < CCC1CCC(=CCO)CC1 < CC[C@H]1CC[C@H]([C@@H]2CO2)CC1
0, 12, 22

---

BNC(=C)C(C)O < B/N=C(\C)C(C)O < BN[C@@]1(C)O[C@H]1C ≈ BN[C@@]1(C)O[C@@H]1C < CC(O)C1=[NH+][BH2-]C1
0, 2, 8, 8, 20

---

CC(=O)[C@@]1(C)C=CCC[C@H]1C < C=C(O)[C@@]1(C)C=CCC[C@H]1C < C[C@@H]1CC=C[C@@H]2C[C@@H](O)[C@]12C < C=CCC(C)(C(=C)C)C(=C)O
0, 11, 14, 31

---

CC1=CC(C)(CBr)CO1 < C=C(CBr)CCC(C)=O < CC1(C)C/C(=C/Br)CO1 < C=C(CBr)COC(=C)C
0, 1, 5, 20